Computed reactions, easiest found (gas phase, electronic energies; relative to separate molecules; ±0.7 kcal/mol)

From CN/N=C/CS.N1C2NP12
- CNN[C@@H](CS)N1[C@@H]2NP21: barrier 45.0 kcal/mol   energy change -11.8 kcal/mol
- CNN[C@@H](CS)N1[C@H]2NP21: barrier 45.0 kcal/mol   energy change -12.4 kcal/mol